Ring opening, calculated (electronic energies, gas phase; from a machine-learned potential)

barrier in kcal/mol
C[C@H](O)N[C@@H]1CC1=O>>C=C([O-])/C=[NH+]/C(C)O  4.9 ± 0.6
CSC1=C(C)C(=N)O1>>CSC(=O)C(C)=C=N  7.4 ± 0.6
CON1ON1/C=N/N>>CON([O-])/N=C\N=[NH2+]  14.1 ± 2.1
C=CN[C@]1(CC)SP[C@@H]1C>>C=C/[NH+]=C(\CC)C(C)P[S-]  17.6 ± 0.7
CC1(O)OC=C1Cl>>C/C(O)=C(\Cl)C=O  20.6 ± 0.5
C1=CN2CC=NC(=C1)S2>>C=C/N=c1/cccns1  23.5 ± 0.7
C[C@]1(P(O)O)C=N[C@H]1O>>C/C(=C/N=C/O)P(O)O  24.0 ± 0.6
CC1=C[C@H](CCl)[C@@]1(C)C=N>>C/C(C=N)=C(C)/C=C\CCl  32.7 ± 0.7
C#CC1(SCC)CC(C)=N1>>C#C/C(=N\C(=C)C)SCC  33.1 ± 0.7
CCC1=CC(CF)C1>>C=C(/C=C/CF)CC  36.3 ± 0.6
CCC1=CC(CF)C1>>C=C(/C=C\CF)CC  36.9 ± 0.6
OC1(S)C=CC1>>C=C/C=C(\O)S  37.9 ± 0.4
CCC#CC1(O)NS1>>CCC#C[C-](O)[S+]=N  38.0 ± 0.6
CC1=NCC1(O)Cl>>C=N/C(C)=C(/O)Cl  39.5 ± 0.5
F[C@]1(Cl)O[C@@H]2N[C@@H]21>>FC1(Cl)[CH-][NH+]=CO1  43.7 ± 2.1